Calculated reactions and barriers (gas phase, electronic energies; reactants and products apart; closed-shell steps only; from a machine-learned potential, ±3 kJ/mol)

N[C:1](CC1CCC1)=[O:2].N[NH2:3]>>N[C:1](CC1CCC1)([OH:2])[NH:3]N
broken N3–H4; formed C1–N3, O2–H4
ΔE -8 kJ/mol, activation energy 177 kJ/mol

N[NH2:3].O=[C:1](CC1CCC1)[NH2:2]>>N[NH:3][C:1](=O)CC1CCC1.[NH3:2]
broken C1–N2, N3–H4; formed C1–N3, N2–H4
ΔE -25 kJ/mol, activation energy 209 kJ/mol

NC(=O)CC1C[CH2:2][CH2:1]1.N[NH2:3]>>NC(=O)CC(C[CH3:2])[CH2:1][NH:3]N
broken C1–C2, N3–H4; formed C1–N3, C2–H4
ΔE -109 kJ/mol, activation energy 338 kJ/mol

N[C:2](=O)[CH2:1]C1CCC1.N[NH2:3]>>C1CC([CH3:1])C1.N[C:2](=O)[NH:3]N
broken C1–C2, N3–H4; formed C1–H4, C2–N3
ΔE -41 kJ/mol, activation energy 345 kJ/mol